Loss of acetone, calculated barrier and reaction energy (electronic energies, gas phase; products apart; closed-shell steps only; machine-learned potential, ±0.6 kcal/mol)

barrier, reaction energy in kcal/mol
- C=NC(C)(C)OC(C)C → CC(C)=O.CN=C(C)C: 42.2, +0.6
- CC(C)(O)C(Br)CO → CC(C)=O.OCCBr: 90.2, +11.5
- CC(C)(O)/C(O)=C/OC#N → CC(C)=O.N#CO/C=C\O: 86.3, +13.9
- CC(=S)C(C)(C)OC(C)C → CC(C)=C(C)S.CC(C)=O: 39.5, +2.9
- CC(C)OC=C=NO → C#CNO.CC(C)=O: 59.5, +17.9